Calculated reaction path (electronic energies, gas phase; from a machine-learned potential, ±2 kJ/mol)

C=CC(O/C=C/C(=O)O)c1ccco1 → O=CC(C/C=C/c1ccco1)C(=O)O ([3,3] sigmatropic shift)

Start (Å)
C -1.80 2.15 0.14
C -1.06 1.04 0.07
O -1.41 -0.08 0.73
C -0.62 -1.25 0.46
C -0.90 -1.77 -0.92
C -1.44 -2.96 -1.15
C -1.42 3.37 -0.56
O -2.04 4.40 -0.53
O -0.28 3.25 -1.28
C 0.83 -1.00 0.68
C 1.92 -1.08 -0.11
C 3.04 -0.69 0.70
C 2.52 -0.40 1.92
O 1.18 -0.58 1.93
H -2.71 2.19 0.72
H -0.15 1.01 -0.51
H -0.98 -1.97 1.20
H -0.64 -1.11 -1.75
H -1.71 -3.62 -0.34
H -1.64 -3.31 -2.16
H -0.15 4.11 -1.70
H 1.94 -1.39 -1.14
H 4.07 -0.63 0.41
H 2.96 -0.06 2.84

Saddle point (Å), 119 kJ/mol above the start
C -1.99 1.57 -0.32
C -0.73 1.50 0.23
O -0.45 0.80 1.26
C -0.13 -1.19 0.68
C -0.60 -1.17 -0.64
C -1.91 -0.94 -0.92
C -2.29 2.30 -1.54
O -3.39 2.43 -2.02
O -1.19 2.82 -2.15
C 1.26 -1.30 0.97
C 2.39 -1.18 0.20
C 3.49 -1.30 1.08
C 2.96 -1.48 2.32
O 1.61 -1.48 2.27
H -2.85 1.22 0.24
H 0.09 1.99 -0.31
H -0.82 -1.40 1.48
H 0.12 -1.13 -1.45
H -2.65 -1.00 -0.14
H -2.27 -0.84 -1.94
H -1.52 3.27 -2.93
H 2.42 -1.02 -0.86
H 4.54 -1.25 0.84
H 3.40 -1.61 3.29

Product (Å), -68 kJ/mol from the start
C -2.20 1.49 -0.15
C -1.44 2.17 0.97
O -1.98 2.66 1.93
C 0.07 -1.13 0.71
C -0.64 -0.50 -0.23
C -2.05 -0.04 -0.05
C -1.78 1.98 -1.52
O -1.93 1.37 -2.54
O -1.25 3.22 -1.47
C 1.43 -1.59 0.54
C 2.32 -1.57 -0.50
C 3.52 -2.17 -0.01
C 3.28 -2.52 1.27
O 2.01 -2.18 1.63
H -3.25 1.76 -0.02
H -0.34 2.17 0.89
H -0.37 -1.33 1.68
H -0.18 -0.31 -1.20
H -2.43 -0.36 0.92
H -2.68 -0.48 -0.83
H -1.06 3.46 -2.38
H 2.14 -1.17 -1.48
H 4.44 -2.32 -0.55
H 3.86 -3.00 2.03

Changing bonds at start, saddle and product (Å; atoms numbered as listed): O3–C4 1.45, 2.10, 4.48; C1–C6 5.28, 2.59, 1.54